Hydrogen transfer between molecules: 6 computed examples (gas phase, no zero-point energy; relative to separate molecules; products in contact)

reaction energy, barrier in kJ/mol
C=CNCO.O=C(CS)CCl>>C/C=[NH+]/CO.O=C(C[S-])CCl  12 ± 3  89 ± 3
C1NC2=[PH]3NC123.O=C=C=C1BC1>>C1NC2=P3=[NH+]C123.[O-]C=C=C1BC1  82 ± 9  104 ± 10
CC1CC(=S)P1.OC1=NN1>>CC1CC([S-])=P1.OC1N=[NH+]1  74 ± 9  130 ± 9
O=C[SiH]1CO1.PNCC=S>>O=C[Si]1=[O+]C1.PNCC[S-]  161 ± 9  181 ± 9
C=CC1=P(C)=C1.[SiH3]CC1=CN1>>C/C=C1C=[P+]\1C.[SiH3]CC1=C[N-]1  78 ± 9  125 ± 9
C=CC(=N)CF.CC(O)N1CN1>>C/C=C(/[NH-])CF.CC(O)[N+]1=NC1  195 ± 9  220 ± 9